Calculated relative energies of isomers, kJ/mol (gas phase, electronic energies; best shapes found; machine-learned potential, ±4 kJ/mol)

CS(=O)C(=O)CCC(=O)C(N)=O < CS(=O)C1=CCC(O)(C(N)=O)O1 < CS(=O)C(=O)CCC(=O)C(=N)O < CS(=O)C(=O)CCC1(O)NC1=O
0, 45, 60, 190